Computed reactant, transition state and product (gas phase, no zero-point energy; from a machine-learned potential, ±3 kJ/mol)

CP/C(C)=C(/CBr)NO → C/P=C(\C)C(=N)CBr.O (loss of water)

20
reactant, positions in Å
C -1.469 -2.105 1.369
P 0.302 -1.639 1.158
C 0.121 0.060 0.521
C -0.725 0.935 1.409
C 0.740 0.543 -0.574
C 0.624 1.957 -1.034
Br -1.083 2.308 -1.921
N 1.667 -0.212 -1.332
O 1.309 -0.152 -2.725
H -2.084 -1.830 0.515
H -1.518 -3.183 1.518
H -1.862 -1.629 2.266
H 0.506 -2.311 -0.071
H -0.579 1.994 1.213
H -1.784 0.722 1.257
H -0.501 0.753 2.461
H 0.666 2.667 -0.215
H 1.386 2.192 -1.766
H 1.596 -1.193 -1.093
H 2.142 0.071 -3.147

20
transition state, 151 kJ/mol above the reactant
C -1.436 -1.947 1.420
P 0.232 -1.557 0.765
C 0.212 0.181 0.536
C -0.733 1.080 1.266
C 1.055 0.649 -0.492
C 0.873 2.010 -1.079
Br -0.720 2.051 -2.232
N 1.931 -0.119 -1.132
O 0.859 -1.619 -2.177
H -2.226 -1.488 0.828
H -1.556 -3.028 1.400
H -1.522 -1.621 2.455
H 0.278 -1.807 -0.705
H -0.345 2.091 1.364
H -1.677 1.141 0.716
H -0.954 0.697 2.260
H 0.709 2.790 -0.344
H 1.704 2.255 -1.727
H 2.181 -0.953 -0.606
H 0.587 -0.860 -2.706

20
product, -137 kJ/mol relative to the reactant
C -1.287 -1.873 1.786
P 0.019 -1.513 0.540
C 0.163 0.160 0.551
C -0.657 1.150 1.327
C 1.176 0.725 -0.381
C 0.802 1.944 -1.174
Br -0.706 1.564 -2.352
N 2.357 0.274 -0.567
O 0.026 -2.031 -3.060
H -2.227 -1.392 1.519
H -1.445 -2.948 1.813
H -0.988 -1.541 2.780
H 0.273 -2.217 -2.152
H -0.018 1.899 1.796
H -1.345 1.673 0.660
H -1.246 0.669 2.104
H 0.475 2.766 -0.547
H 1.631 2.237 -1.806
H 2.529 -0.523 0.048
H -0.080 -1.077 -3.076

Bond lengths, start to saddle to product (Å; atoms in order): P2-H13 1.42, 1.49, 2.79; N8-O9 1.44, 2.12, 4.12; O9-H13 3.51, 1.59, 0.96


N[C@@H]1NC[C@@H](S)N1 → N[C@@H]1NC[C@@H]([S-])[NH2+]1 ([1,3] hydrogen shift)

16
reactant, positions in Å
N 1.916 -1.264 0.415
C 0.653 -0.780 -0.080
N 0.865 0.310 -1.022
C -0.417 1.014 -1.002
C -1.043 0.704 0.398
S -2.707 0.032 0.115
N -0.142 -0.255 1.029
H 1.758 -2.035 1.051
H 2.469 -1.614 -0.355
H 0.041 -1.533 -0.587
H 1.580 0.903 -0.609
H -1.057 0.626 -1.793
H -0.279 2.080 -1.167
H -1.129 1.593 1.017
H -2.998 -0.185 1.401
H 0.505 0.249 1.629

16
transition state, 121 kJ/mol above the reactant
N 1.705 -1.289 0.597
C 0.524 -0.777 -0.045
N 0.850 0.285 -0.961
C -0.420 1.004 -1.107
C -1.103 0.955 0.277
S -2.792 0.301 0.378
N -0.387 -0.185 0.974
H 1.494 -2.134 1.112
H 2.380 -1.536 -0.116
H -0.073 -1.517 -0.585
H 1.532 0.883 -0.503
H -1.046 0.487 -1.832
H -0.247 2.021 -1.449
H -0.956 1.878 0.834
H -1.594 -0.637 1.078
H 0.149 0.104 1.787

16
product, 77 kJ/mol relative to the reactant
N 1.689 -1.301 0.590
C 0.512 -0.790 -0.049
N 0.817 0.284 -0.937
C -0.469 0.973 -1.107
C -1.194 0.961 0.257
S -2.904 0.545 0.260
N -0.409 -0.189 0.988
H 1.526 -2.214 0.991
H 2.417 -1.403 -0.106
H -0.102 -1.522 -0.578
H 1.491 0.895 -0.486
H -1.080 0.426 -1.821
H -0.317 1.985 -1.471
H -0.946 1.859 0.827
H -1.163 -0.806 1.305
H 0.149 0.140 1.773

Bond lengths, start to saddle to product (Å; atoms in order): S6-H15 1.34, 1.68, 2.44; N7-H15 2.88, 1.29, 1.02


C=C(F)CC(=C)C(C)N → C[C@@H](N)[C@]12CC[C@@]1(F)C2

21
reactant, positions in Å
C 2.181 -2.601 0.494
C 1.036 -1.976 0.725
F 0.507 -2.005 1.966
C 0.199 -1.209 -0.234
C 0.158 0.286 -0.005
C 0.985 0.906 0.837
C -0.884 1.014 -0.835
C -2.279 0.811 -0.251
N -0.679 2.444 -1.013
H 2.607 -2.581 -0.495
H 2.691 -3.134 1.282
H 0.567 -1.400 -1.245
H -0.818 -1.610 -0.196
H 1.704 0.360 1.429
H 0.963 1.980 0.953
H -0.867 0.566 -1.834
H -3.022 1.256 -0.908
H -2.340 1.294 0.725
H -2.516 -0.243 -0.118
H 0.265 2.630 -1.326
H -0.795 2.925 -0.130

21
transition state, 271 kJ/mol above the reactant
C 2.090 -1.345 0.606
C 0.924 -2.141 0.599
F 0.445 -2.448 1.836
C -0.116 -1.599 -0.341
C 0.056 -0.097 -0.161
C 1.067 0.240 0.779
C -0.843 0.865 -0.880
C -2.196 0.980 -0.183
N -0.300 2.208 -1.059
H 2.586 -1.226 -0.347
H 2.758 -1.434 1.453
H 0.069 -1.891 -1.378
H -1.119 -1.954 -0.082
H 0.922 -0.017 1.831
H 1.504 1.235 0.688
H -1.023 0.465 -1.885
H -2.862 1.611 -0.769
H -2.067 1.429 0.804
H -2.657 0.003 -0.050
H 0.619 2.168 -1.481
H -0.191 2.662 -0.160

21
product, 51 kJ/mol relative to the reactant
C 1.633 -1.004 1.228
C 0.790 -1.518 0.089
F 1.313 -2.224 -0.949
C -0.643 -1.640 0.445
C -0.075 -0.279 0.071
C 0.705 0.252 1.276
C -0.628 0.529 -1.070
C -1.809 1.368 -0.612
N 0.351 1.400 -1.717
H 2.639 -0.744 0.906
H 1.680 -1.633 2.116
H -1.248 -2.077 -0.337
H -0.955 -1.861 1.460
H 0.123 0.375 2.189
H 1.250 1.170 1.065
H -0.972 -0.177 -1.830
H -2.217 1.937 -1.446
H -1.494 2.072 0.161
H -2.590 0.737 -0.192
H 1.192 0.881 -1.939
H 0.621 2.150 -1.092

Bond lengths, start to saddle to product (Å; atoms in order): C1-C6 3.72, 1.89, 1.56; C2-C5 2.53, 2.35, 1.51